Lowest calculated barriers found (electronic energies, gas phase; relative to separate molecules; from a machine-learned potential, ±0.8 kcal/mol)

product, barrier, reaction energy (kcal/mol)

# CC/C=C/PC.N/C(O)=C/CS
CC[C@@H](CPC)[C@@H](CS)C(=N)O	31.1	-28.7